Calculated relative energies of isomers, kJ/mol (gas phase, electronic energies; best shapes found; ±3 kJ/mol)

| isomer | energy |
|---|---|
| COP(=O)(OC)OCC(N)=O | 0 |
| COP(=O)(OC)OCC(=N)O | 53 |
| COP1(N)(OC)OCC(=O)O1 | 60 |
| COP(=O)(OC)O/C=C(\N)O | 101 |
| COP1(O)(OC)OCC(=N)O1 | 101 |
| COP1(O)(OC)OC=C(N)O1 | 151 |
| COP1(O)(OCC(N)=O)CO1 | 198 |

| isomer | energy |
|---|---|
| CC=C=C(C)[SiH3] | 0 |
| CCC(C)=C=[SiH2] | 63 |
| CCC1=C([SiH3])C1 | 64 |

| isomer | energy |
|---|---|
| CC1=CCCC12CSC2 | 0 |
| C=C1CCCC12CSC2 | 14 |
| C=CC1(C(=C)C)CSC1 | 86 |
| C=C1CC(C)C12CSC2 | 96 |
| C[C@]12CC[C@H]1C21CSC1 | 129 |

| isomer | energy |
|---|---|
| C[C@H]1C[C@@H](O)[SiH2]S1 | 0 |
| CC(=S)CC(O)[SiH3] | 148 |
| C=C(S)CC(O)[SiH3] | 173 |

| isomer | energy |
|---|---|
| C=C/C=C/SCC(C)CC | 0 |
| C=CC(=C)SCC(C)CC | 4 |
| C=C=CCSCC(C)CC | 63 |
| C#CCCSCC(C)CC | 69 |
| C=C1C[C@H]1SC[C@H](C)CC | 84 |

| isomer | energy |
|---|---|
| CC(=O)CC(=O)SCC#N | 0 |
| CC(=O)/C=C(\O)SCC#N | 14 |
| C=C(O)CC(=O)SCC#N | 46 |
| CC1(O)CC(=O)SC=C=N1 | 145 |

| isomer | energy |
|---|---|
| CN(C)CC(=O)SCO | 0 |
| CN(C)/C=C(\O)SCO | 62 |
| CN(C)CC1(O)OCS1 | 68 |

| isomer | energy |
|---|---|
| C[C@@]1(F)S[C@]1(C)O | 0 |
| C=C(F)C(C)(O)S | 33 |
| C[C@]1(F)O[C@]1(C)S | 39 |
| C[C@@]1(F)O[C@]1(C)S | 41 |

| isomer | energy |
|---|---|
| CC1CC(Br)=CC1=O | 0 |
| CC1=CC(Br)C=CO1 | 50 |
| CC1(O)C=CC(Br)=C1 | 81 |
| CC1C=C(Br)C=CO1 | 86 |
| C=C1CC(Br)=CC1O | 87 |
| C=C(Br)/C=C\C(C)=O | 104 |
| C[C@]12CC(Br)=C[C@H]1O2 | 120 |

| isomer | energy |
|---|---|
| CC1=C(C)CC(=S)CC1 | 0 |
| C=C1CCC(C)=C(C)S1 | 15 |
| C=C(C)C(=C)CC(C)=S | 80 |
| C=C1CC(C)(C(=C)C)S1 | 89 |
| C#CCC(C)(S)C(=C)C | 168 |